Loss of ketene, calculated barrier and reaction energy (electronic energies, gas phase; products apart; closed-shell steps only; machine-learned potential)

barrier, reaction energy in kJ/mol
- CC(=O)N=C=C(Cl)N=O → C=C=O.N#C/C(Cl)=N\O: 100 ± 3, -14 ± 3
- C=C(O)/N=C(/C)OC → C=C=O.COC(C)=N: 174 ± 2, 33 ± 2
- C=COCO/C(N)=C/S → C=C=O.CO/C(N)=C/S: 331 ± 9, 30 ± 3
- C=CBN(C(C)=O)C(O)O → C=C=O.C=CBNC(O)O: 355 ± 3, 137 ± 3
- CC(=O)N=C=C(Cl)N=O → C=C=O.N#CC(Cl)N=O: 162 ± 3, 62 ± 3
- CCC(C#CO)(CO)C(C)=O → C=C=O.CCC(=C=CO)CO: 287 ± 2, 88 ± 2